Computed reactions and barriers (electronic energies, gas phase; reactants and products apart; closed-shell steps only; ±0.6 kcal/mol)

CCS[P:1]1O[CH2:2]1.Cn1o[c:3]([NH2:4])nc1=S → CCS[P:1](O[CH2:2][c:3]1nc(=S)n(C)o1)[NH2:4] (two become one): broken P1-C2, C3-N4; formed P1-N4, C2-C3; barrier 52.4 kcal/mol, ΔE -32.2 kcal/mol

C[C@@H:1]1[C:2](=O)[O:3][C@@H:4]1CCl → C[CH:1]=[C:2]=O.ClC[CH:4]=[O:3] (retro-[2+2] cycloaddition): broken C1-C4, C2-O3; barrier 58.0 kcal/mol, ΔE 35.2 kcal/mol

C[C@@H]1C(=O)O[C@@H:1]1[CH2:2][Cl:3] → CC1C(=O)O[C:1]1=[CH2:2].[ClH:3] (loss of hydrogen chloride): broken C1-H4, C2-Cl3; formed Cl3-H4; barrier 70.8 kcal/mol, ΔE 18.3 kcal/mol

C[C@H:1]1[C@@H](CCl)[O:3][C:2]1=O → C[C:1](C(CCl)[OH:3])=[C:2]=O (rearrangement): broken C1-H4, C2-O3; formed O3-H4; barrier 80.0 kcal/mol, ΔE 17.6 kcal/mol